Computed reactions, easiest found (gas phase, electronic energies; products apart; ±3 kJ/mol)

# COC1(C(C)N)OC(=O)O1
* COC(=O)C(C)N.O=C=O, activation energy 73 kJ/mol; ΔE -100 kJ/mol